Loss of methylamine, calculated (gas phase, electronic energies; closed-shell steps only; ±0.6 kcal/mol)

(barrier; kcal/mol)
CNC(C)(C)C(C)(C)N>>C=C(C)C(C)(C)N.CN  70
CNC1(C)NCCSN1>>CC1=NSCCN1.CN  57
C#CC(CC)OCN>>C#CC(=O)CC.CN  68
NCC1(S)CCCC1>>CN.S=C1CCCC1  79